Isomers, calculated energies in kJ/mol (gas phase, electronic energies; best shapes found)

| isomer | energy |
|---|---|
| C=C/C=C(\C)C=S | 0 |
| C/C=C/C1=CSC1 | 8 ± 2 |
| C=C(C=S)/C=C/C | 11 ± 2 |
| CC1C=C(C=S)C1 | 35 ± 2 |

| isomer | energy |
|---|---|
| C#C/C=C(\N)C(N)CF | 0 |
| C=C=C/C(N)=C(\N)CF | 7 ± 3 |
| C=C=CC(=N)C(N)CF | 9 ± 3 |
| C=C=C[C@@]1(N)[C@@H](N)[C@@H]1F | 83 ± 3 |

| isomer | energy |
|---|---|
| C/C=C(\SC)SCC | 0 |
| CCS/C=C(/C)SC | 8 ± 2 |
| CC[S+](C)/C=C(/C)[S-] | 96 ± 2 |

| isomer | energy |
|---|---|
| C=C(CN=C=S)C(O)=C(F)F | 0 |
| C=C=C(O)C(F)(F)C(=S)N=C | 128 ± 3 |
| C=NC(SCC#CO)=C(F)F | 201 ± 3 |
| C#C[C@@]1(O)C(F)(F)[C@]1(S)N=C | 219 ± 3 |

| isomer | energy |
|---|---|
| CC(=O)CCOCO | 0 |
| O=CCCCOCO | 25 ± 1 |
| OC/C=C\COCO | 91 ± 1 |
| OCOCCC1CO1 | 119 ± 1 |
| [CH2-]/[O+]=C/CCOCO | 320 ± 1 |

| isomer | energy |
|---|---|
| C[C@H](Cl)[C@](C)(S)N=O | 0 |
| C[C@@H](S)[C@@](C)(Cl)N=O | 4 ± 2 |
| C[C@H]1SN(O)[C@]1(C)Cl | 11 ± 2 |
| CC(=[SH+])C(C)(Cl)N[O-] | 117 ± 2 |